Computed reactions, easiest found (gas phase, electronic energies; relative to separate molecules; machine-learned potential, ±0.8 kcal/mol)

{
  "reactant": "CC1C[SiH2]C1.O=C=C1N2CN12",
  "reactions_kcal_mol": [
    {
      "product": "CC1C[SiH2]C2(C(=O)C1)N1CN12",
      "barrier": 16,
      "reaction_energy": -72
    }
  ]
}